[4+2] cycloaddition, calculated (electronic energies, gas phase; relative to separate molecules; machine-learned potential, ±3 kJ/mol)

reaction energy in kJ/mol
- O=C1C=NOC1.O=NC1=CN1 → C1=NOC[C@]12ON=C1N[C@@H]1O2: -173
- C=C(C)PCBr.C=C(P)/N=N/Cl → CC1(PCBr)CCC(P)=NN1Cl: -128
- O=C1C=NOC1.O=NC1=CN1 → O=C1CON2ON=C3N[C@H]3[C@H]12: -93
- N=N/C=N/O.O=C=C1CC1O → O=C1NN=CN(O)[C@]12C[C@@H]2O: -271
- C=C=C=C=NO.CSC(N)C#N → CSC(N)C1=N/C(=N/O)C#CC1: -69
- O=C(F)OOP.O=C=C1C2=CC12 → O=C1C2=C3[C@H]2[C@@H]3O[C@@]1(F)OOP: 55